Isomers by computed energy, kcal/mol (electronic energies, gas phase; best shapes found; machine-learned potential, ±0.7 kcal/mol)

C=C1[SiH2]OCC(=S)/C1=C/C  0.0
CC#C[C@]12CO[SiH2][C@@]1(C)S2  10.8
C=C1[SiH2]OCC(=C=CC)S1  16.3
CC1C#CCO[SiH2]C(=S)C1  21.8
C#C[SiH2]OCC(=S)/C=C/C  24.6
CC=C=C=CO[SiH2]C(C)=S  37.2

CC1=CC(Cl)OC1  0.0
CC1=C(Cl)COC1  5.1
C=C(Cl)C(=C)CO  14.4